Calculated reactions (gas phase, electronic energies; closed-shell steps only; machine-learned potential, ±0.6 kcal/mol)

reactant: C=C1OCOC1(O)Cl
product: C=C1OCOC1=O.Cl
barrier: 21.0 kcal/mol

reactant: C=C1OCOC1(O)Cl
product: C=C(OCO)C(=O)Cl
barrier: 46.2 kcal/mol

reactant: C=C1OCOC1(O)Cl
product: C[C@]12OCO[C@@]1(Cl)O2
barrier: 49.4 kcal/mol

reactant: C=C1OCOC1(O)Cl
product: O[C@]12C[C@@]1(Cl)OCO2
barrier: 53.2 kcal/mol

---

reactant: C#CC[C@H]1C[C@@H]1/C=C/NC(C)=O
product: C#CCC(=C)/C=C\CNC(C)=O
barrier: 58.2 kcal/mol

reactant: C#CC[C@H]1C[C@@H]1/C=C/NC(C)=O
product: C.C#CC[C@H]1C[C@@H]1/C=C/N=C=O
barrier: 87.0 kcal/mol